Calculated reaction energies (gas phase, electronic energies; relative to separate molecules; from a machine-learned potential, ±0.8 kcal/mol)

reaction, reaction energy (kcal/mol)
CC(=C=O)N1CO1 -> C/C(C=O)=N/C=O | -65
B1C2=C1OC2.NC1OOC1=O -> N=CC(=O)OOBC1=COC1 | -94
B1C2=C1OC2.NC1OOC1=O -> NC1C(=O)C2=C(OC2)[BH-]2O[O+]21 | -86
CC(S)N1OS1.CNC#CC=N -> CN[C][C@@H](C=N)S[C@H](C)N1OS1 | -9